Computed barriers and reaction energies (gas phase, electronic energies; products apart; machine-learned potential)

[SiH3][CH:2]([CH3:1])[O:3]/C=[N:4]/S → S[NH:4]C=[O:3].[SiH3][CH:2]=[CH2:1] (fragmentation): broken C1–H5, C2–O3; formed N4–H5; ΔE = 7.2 ± 0.5 kcal/mol; barrier 43.3 ± 0.5 kcal/mol

C[CH:1]([SiH3])[O:2]/C=[N:3]/S → C[CH:1]([SiH3])[N:3](S)C=[O:2] ([1,3] shift of a group): broken C1–O2; formed C1–N3; ΔE = -17.5 ± 0.5 kcal/mol; barrier 46.3 ± 0.5 kcal/mol

CC(O/[CH:2]=[N:3]/S)[SiH3:1] → CC1O[CH2:2][N:3](S)[SiH2:1]1 (rearrangement): broken Si1–H4; formed Si1–N3, C2–H4; ΔE = -20.5 ± 0.5 kcal/mol; barrier 49.4 ± 0.5 kcal/mol

[SiH3][CH:2]([CH3:1])[O:3]/C=N/S → S/N=C/[OH:3].[SiH3][CH:2]=[CH2:1] (fragmentation): broken C1–H4, C2–O3; formed O3–H4; ΔE = 13.5 ± 0.5 kcal/mol; barrier 62.1 ± 0.5 kcal/mol

CC(=N)C(S[CH2:2][Br:3])=[CH2:1] → CC(=N)[C-]([S+]=[CH2:2])[CH2:1][Br:3] ([1,4] shift of a group): broken C2–Br3; formed C1–Br3; ΔE = 24.1 ± 0.6 kcal/mol; barrier 44.4 ± 0.6 kcal/mol

CC(C(SCBr)=[CH2:1])=[NH:2] → CC1=C(SCBr)[CH2:1][NH:2]1 (ring closure (ring of 4)): formed C1–N2; ΔE = 16.4 ± 0.6 kcal/mol; barrier 46.2 ± 0.6 kcal/mol

CC(=N)C(S[CH2:2]Br)=[CH2:1] → CC(=N)[C-](/[S+]=[CH:2]/Br)[CH3:1] ([1,4] hydrogen shift): broken C2–H3; formed C1–H3; ΔE = 29.4 ± 0.6 kcal/mol; barrier 73.5 ± 2.1 kcal/mol

C=C(SCBr)[C:1]([CH3:2])=[NH:3] → C=C(SCBr)[C:1]#[N:3].[CH4:2] (loss of methane): broken C1–C2, N3–H4; formed C2–H4; ΔE = 7.7 ± 0.6 kcal/mol; barrier 101.6 ± 0.6 kcal/mol

C/C=C(C)\C(C=[CH2:1])=C\[O:2][NH2:3] → C/C=C(C)\C(C=[O:2])=C\[CH2:1][NH2:3] ([1,5] shift of a group): broken O2–N3; formed C1–N3; ΔE = -42.1 ± 0.7 kcal/mol; barrier 29.1 ± 2.1 kcal/mol

C=CC(/C(C)=C\[CH3:2])=[CH:1]\ON → C=C/C(=C(\C)C=[CH2:2])[CH2:1]ON ([1,5] hydrogen shift): broken C2–H3; formed C1–H3; ΔE = 4.3 ± 0.7 kcal/mol; barrier 42.2 ± 0.8 kcal/mol